Computed reactions and barriers (electronic energies, gas phase; products apart; closed-shell steps only; from a machine-learned potential, ±0.6 kcal/mol)

CC[CH:1]([NH:2]O)[O:3]CF>>CC/[CH:1]=[N:2]\O.FC[OH:3]
broken C1-O3, N2-H4; formed O3-H4
barrier 49.0 kcal/mol, energy change 10.0 kcal/mol

CC[CH:1]([NH:2]O)[O:3]CF>>CC/[CH:1]=[N:2]/O.FC[OH:3]
broken C1-O3, N2-H4; formed O3-H4
barrier 56.5 kcal/mol, energy change 9.7 kcal/mol

CC[CH:1](OCF)[NH:2][OH:3]>>CC[C:1](OCF)=[NH:2].[OH2:3]
broken C1-H4, N2-O3; formed O3-H4
barrier 63.6 kcal/mol, energy change -32.8 kcal/mol

C[CH2:1][CH:2](OCF)[NH:3][OH:4]>>C[CH2:1][NH:3][CH:2](OCF)[OH:4]
broken C1-C2, N3-O4; formed C1-N3, C2-O4
barrier 84.2 kcal/mol, energy change -35.0 kcal/mol